Isomers by computed energy, kcal/mol (gas phase, no zero-point energy; best shapes found; ±0.5 kcal/mol)

OCC1CCC=N1 < C=C/N=C(\C)CO < C=C(CO)/N=C/C < C=C(CO)/N=C\C < C=CN/C(C)=C/O
0, 14, 17, 19, 22

---

C=CCC(=N)C=C(C)C < C=CC[C@@H]1N[C@H]1C(=C)C < C=CC/C=[NH+]\[CH-]C(=C)C < C=CC/C=[NH+]/[CH-]C(=C)C
0, 19, 33, 36

---

C[Si](C)(C)C(N)C=S < C[Si](C)(C)C/N=C/S < C[Si](C)(C)[C@@H]1N[C@@H]1S < C[Si](C)(C)[CH-]/[NH+]=C/S
0, 1, 15, 28

---

COCCP=C=O < COC1CPC1=O < COC1(C=O)CP1 < COC1CP=C1O ≈ COC1CP1C=O < C=PC(=O)COC < CO[C]C1(O)CP1
0, 5, 8, 10, 10, 13, 55